Calculated reactions, lowest barriers found (gas phase, no zero-point energy; reactants and products apart; closed-shell steps only; ±0.03 eV)

O=C(F)C1=CON1.[C-]#[N+]CNC=O
  O=CNC/N=C\N1OC=C1C(=O)F   activation energy 1.74 eV   ΔE = -0.99 eV
  [C-]#[N+]CNC(=O)C1ON/C1=C(/O)F   activation energy 2.43 eV   ΔE = -0.26 eV

---

CC(=O)OC(C=O)CCF
  CC1(O)OC=C(CCF)O1   activation energy 2.09 eV   ΔE = +0.53 eV
  CC(=O)O.O=C/C=C/CF   activation energy 2.33 eV   ΔE = +0.58 eV
  C=C1O[C@H](CCF)[C@H](O)O1   activation energy 2.48 eV   ΔE = +0.79 eV
  C=CC(C=O)OC(C)=O.F   activation energy 2.82 eV   ΔE = +0.62 eV
  CC(=O)O.O=C=CCCF   activation energy 3.18 eV   ΔE = +0.60 eV
  CC(=O)O.FCCC1[C]O1   activation energy 3.37 eV   ΔE = +3.08 eV
  C=C(O)OC(C=O)CCF   activation energy 3.37 eV   ΔE = +1.22 eV
  C[C]O.O=CC(=O)CCF   activation energy 4.30 eV   ΔE = +3.52 eV

---

C=N[C@H]1CC[C@](O)(F)C1=O
  C=NC1CCC(=O)C1=O.F   activation energy 2.00 eV   ΔE = +0.61 eV
  C=NC(CC)C(=O)C(=O)F   activation energy 3.84 eV   ΔE = +0.21 eV